Loss of hydrogen fluoride, calculated (gas phase, no zero-point energy; products apart; closed-shell steps only; machine-learned potential, ±0.6 kcal/mol)

barrier, reaction energy in kcal/mol
C[SiH2][C@H](C(C)C)[C@H](C)F>>C=CC([SiH2]C)C(C)C.F  58.1  +15.3
C/C=C(\P)C(C)(F)CC>>C=C(CC)/C(P)=C/C.F  55.9  +15.2
C[C@H]1CC[C@]1(CC#N)C(=N)F>>C[C@H]1CC[C@@]1(C#N)CC#N.F  50.7  +5.6
N[C@H](S)C1=N[C@H]1F>>F.N/C(S)=C1C=N\1  66.5  +27.2
F/C=C1/COC1(S)CF>>F.F/C=C1/COCC1=S  56.5  -10.6
C=C(F)[C@H]1C[C@@H]1F>>C=C(F)C1C=C1.F  79.5  +35.7
CC1=NCOC(=N)C1(C)F>>Cc1ncoc(=N)c1C.F  60.0  -5.2
FCCC1CNC1>>C=CC1CNC1.F  62.7  +14.5